Calculated reactions, lowest barriers found (gas phase, no zero-point energy; machine-learned potential)

Start: CC1(C)C(=S)[C@H]2O[C@H]21

| product | barrier (kcal/mol) | reaction energy (kcal/mol) | kind |
|---|---|---|---|
| CC(C)=COC=C=S | 25.6 ± 0.6 | 0.8 ± 0.6 |  |
| CC1(C)S/C1=C/C=O | 39.9 ± 2.1 | -27.9 ± 0.6 |  |